Isomers by computed energy, kcal/mol (electronic energies, gas phase; best shapes found; ±0.8 kcal/mol)

C[C@@H]1CCC[C@]1(Br)C=O  0.0
CCCC(=C=O)C(C)Br  14.2
C=C[C@@](C)(C=O)[C@H](C)Br  16.9
CC(Br)C1(C=O)CCC1  18.1

B/C(C(=O)C(C)(C)S)=C(/C)N  0.0
CC1(C)S[C@@]12OC[C@H]1[NH2+][BH2-][C@H]12  2.7
BC1=C(C(C)(C)S)OCC1N  11.1
BC(C(=C)N)C(=O)C(C)(C)S  18.8
B[C@@]12N[C@@H]1CO[C@H]2C(C)(C)S  32.2
B/C=C(\OCC=N)C(C)(C)S  32.3